Reactions found by calculation (electronic energies, gas phase; products apart; closed-shell steps only; from a machine-learned potential, ±0.5 kcal/mol)

ON([CH:2]=[CH2:1])[C:3]#C[CH3:4] → ON1[CH:2]([CH3:1])[C:3]1=C=[CH2:4] (rearrangement): broken C4–H5; formed C1–H5, C2–C3; barrier 60.9 kcal/mol, ΔE = +10.6 kcal/mol

C=C[N:1](C#C[CH3:3])[OH:2] → C=C[N:1]=C=C=[CH2:3].[OH2:2] (loss of water): broken N1–O2, C3–H4; formed O2–H4; barrier 63.1 kcal/mol, ΔE = -21.7 kcal/mol